Calculated start, saddle point and product (electronic energies, gas phase; ±0.6 kcal/mol)

CN(Br)C(=O)C#CF → CN(Br)C(F)=C=C=O ([1,3] shift of a group)

Start (Å)
C -0.08 1.09 1.01
N 0.03 -0.35 1.06
Br 0.56 -1.04 2.69
C 0.18 -1.20 -0.01
O 0.49 -2.36 0.08
C -0.12 -0.57 -1.29
C -0.32 -0.17 -2.40
F -0.54 0.27 -3.58
H -0.49 1.37 0.04
H 0.89 1.57 1.15
H -0.76 1.42 1.79

Saddle point (Å), 42.0 kcal/mol above the start
C 0.08 1.11 0.76
N -0.27 -0.28 0.40
Br -0.71 -1.22 2.02
C 0.89 -0.95 -0.38
O 1.88 -1.35 0.14
C 0.35 -0.90 -1.75
C -0.83 -0.50 -1.44
F -2.04 -0.22 -1.71
H 0.35 1.63 -0.16
H 0.92 1.12 1.45
H -0.78 1.58 1.22

Product (Å), -16.6 kcal/mol from the start
C -1.14 1.18 0.93
N -0.13 0.23 0.48
Br 0.24 -1.13 1.65
C 1.63 -1.94 -1.05
O 2.22 -2.94 -0.89
C 1.03 -0.85 -1.38
C 0.28 0.08 -0.80
F -0.16 1.12 -1.53
H -1.24 1.96 0.19
H -0.81 1.62 1.88
H -2.09 0.68 1.08

Changing bonds at start, saddle and product (Å; atoms numbered as listed): N2–C4 1.37, 1.55, 3.19; N2–C7 3.49, 1.93, 1.36


C[C@@]1(C(=[NH2+])O)[BH2-][C@@H]1C#N → C[C@@]1(C(N)=O)[BH2-][C@@H]1C#[NH+] ([1,6] hydrogen shift)

Start (Å)
B 0.33 -0.22 1.64
C 1.26 0.64 0.70
C 1.11 2.07 0.66
N 0.87 3.21 0.63
C 0.25 -0.18 -0.10
C 0.76 -1.40 -0.81
C -1.01 0.32 -0.46
N -1.83 -0.37 -1.26
O -1.55 1.46 -0.08
H 0.72 -1.28 2.01
H -0.57 0.34 2.19
H 2.27 0.32 0.52
H 0.97 -1.21 -1.86
H 1.68 -1.73 -0.34
H 0.07 -2.24 -0.73
H -2.78 -0.06 -1.33
H -1.61 -1.31 -1.51
H -0.91 2.04 0.36

Saddle point (Å), 27.8 kcal/mol above the start
B 0.44 -0.48 1.57
C 1.36 0.58 0.63
C 0.98 1.89 0.67
N 0.36 2.90 0.60
C 0.19 -0.28 0.03
C 0.74 -1.27 -0.99
C -1.06 0.39 -0.47
N -2.10 -0.44 -0.57
O -1.21 1.58 -0.83
H 1.05 -1.45 1.90
H -0.30 0.08 2.32
H 2.35 0.35 0.28
H 1.02 -0.78 -1.93
H 1.62 -1.76 -0.57
H 0.00 -2.04 -1.21
H -2.99 -0.07 -0.86
H -2.05 -1.35 -0.15
H -0.38 2.57 -0.21

Product (Å), 11.4 kcal/mol from the start
B 0.28 -0.29 1.54
C 1.15 0.70 0.25
C 0.84 1.97 0.56
N 0.68 3.08 0.99
C 0.11 -0.37 -0.02
C 0.70 -1.56 -0.77
C -1.16 0.19 -0.56
N -2.06 -0.72 -1.03
O -1.40 1.39 -0.57
H 1.08 -1.00 2.07
H -0.49 0.37 2.16
H 2.19 0.48 0.10
H 0.86 -1.34 -1.82
H 1.66 -1.83 -0.32
H 0.06 -2.43 -0.69
H -2.98 -0.38 -1.21
H -1.95 -1.69 -0.81
H 0.46 3.84 0.37

Bond lengths, start to saddle to product (Å; atoms in order): O9–H18 0.97, 1.44, 3.22; N4–H18 2.14, 1.14, 1.01